Computed reactions, easiest found (gas phase, electronic energies; relative to separate molecules; ±0.6 kcal/mol)

C=P.CC(=O)NC=O

| product | reaction energy (kcal/mol) | barrier (kcal/mol) |
|---|---|---|
| CPO/C=N/C(C)=O | -19.9 | 20.0 |
| C=POCNC(C)=O | -18.1 | 48.1 |
| CC(=O)/N=C\OCP | +5.8 | 51.0 |
| C=POC(C)NC=O | -16.2 | 52.4 |